Calculated reaction path (gas phase, no zero-point energy; ±0.02 eV)

NCC1=C2[C-](Br)[NH+]12 → N=C(C#CBr)CN

12
reactant, positions in Å
N -1.28 1.01 1.39
C -0.70 -0.32 1.24
C 0.29 -0.48 0.15
C 1.49 -0.83 -0.30
C 1.28 -1.21 -1.73
Br 2.47 -0.23 -2.95
N 0.19 -0.25 -1.28
H -1.83 1.26 0.57
H -0.56 1.71 1.50
H -0.21 -0.60 2.17
H -1.51 -1.03 1.08
H 0.35 0.71 -1.58

12
transition state, 0.29 eV above the reactant
N -1.25 0.97 1.65
C -0.62 -0.28 1.25
C 0.17 -0.24 -0.01
C 1.20 -0.73 -0.64
C 1.53 -1.34 -1.84
Br 2.95 -0.46 -2.76
N -0.23 -0.20 -1.40
H -1.91 1.28 0.94
H -0.56 1.70 1.74
H 0.03 -0.62 2.04
H -1.41 -1.03 1.12
H 0.09 0.67 -1.82

12
product, -3.77 eV relative to the reactant
N -1.58 0.24 1.61
C -0.36 -0.27 1.03
C -0.05 0.19 -0.38
C 1.18 -0.30 -0.95
C 2.22 -0.74 -1.39
Br 3.75 -1.37 -2.06
N -0.87 0.95 -1.00
H -2.36 0.00 1.01
H -1.54 1.25 1.62
H 0.49 -0.00 1.66
H -0.38 -1.37 1.02
H -0.51 1.17 -1.93

Bond lengths, start to saddle to product (Å; atoms in order): C4–N7 1.73, 1.70, 2.40; C5–N7 1.52, 2.14, 3.54


COC(N)ON=C=O → COC=N.O=C=NO

14
reactant, positions in Å
C 0.74 -1.63 0.54
O 0.55 -0.38 1.19
C -0.42 0.43 0.64
N -0.66 1.47 1.56
O 0.01 1.03 -0.61
N -0.27 0.13 -1.67
C 0.06 0.48 -2.80
O 0.31 0.65 -3.92
H 1.28 -2.25 1.25
H -0.21 -2.09 0.30
H 1.33 -1.51 -0.37
H -1.33 -0.13 0.39
H 0.23 1.82 1.91
H -1.17 2.22 1.13

14
transition state, 1.58 eV above the reactant
C 0.76 -1.98 0.87
O 0.47 -0.74 1.55
C -0.15 0.15 0.84
N -0.51 1.27 1.39
O 0.44 1.63 -0.95
N -0.35 0.99 -1.88
C -0.56 1.16 -3.06
O -0.91 1.16 -4.19
H 1.47 -2.50 1.50
H -0.15 -2.55 0.76
H 1.20 -1.76 -0.10
H -0.47 -0.08 -0.17
H -0.20 1.49 2.32
H -0.58 1.99 0.67

14
product, 0.11 eV relative to the reactant
C 0.70 -2.40 1.01
O 0.68 -1.11 1.63
C 0.30 -0.11 0.82
N 0.18 1.09 1.20
O -0.64 2.70 -0.88
N -0.66 1.63 -1.77
C -1.03 1.79 -2.93
O -1.35 1.75 -4.05
H 1.10 -3.08 1.75
H -0.31 -2.71 0.73
H 1.34 -2.39 0.13
H 0.08 -0.37 -0.21
H 0.41 1.20 2.18
H -0.34 2.24 -0.06

Changing bonds at start, saddle and product (Å; atoms numbered as listed): C3–O5 1.45, 2.40, 3.41; N4–H14 1.01, 1.03, 1.78; O5–H14 2.42, 1.95, 0.99